Computed reactant, transition state and product (gas phase, electronic energies; machine-learned potential, ±0.5 kcal/mol)

ClC1CCO1 → C1=COC1.Cl (loss of hydrogen chloride)

10
reactant, positions in Å
C -0.1 0.6 0.6
C 1.0 0.2 -0.4
O 0.3 -1.1 -0.6
C -0.8 -0.6 0.1
Cl -2.2 -0.3 -1.0
H -0.6 1.6 0.3
H 0.2 0.6 1.6
H 2.0 0.0 -0.0
H 1.0 0.7 -1.4
H -1.2 -1.3 0.8

10
transition state, 46.8 kcal/mol above the reactant
C -0.0 0.5 0.7
C 1.0 0.1 -0.4
O 0.3 -1.2 -0.5
C -0.5 -0.9 0.5
Cl -2.2 0.9 -1.3
H -0.9 1.0 0.0
H 0.2 0.9 1.6
H 2.0 -0.1 -0.0
H 1.0 0.6 -1.3
H -1.3 -1.5 0.8

10
product, 22.8 kcal/mol relative to the reactant
C 0.2 0.3 0.9
C 1.1 -0.0 -0.3
O 0.4 -1.3 -0.4
C -0.4 -0.9 0.6
Cl -2.2 1.5 -1.5
H -1.5 0.9 -0.6
H 0.0 1.1 1.6
H 2.1 -0.2 -0.0
H 1.0 0.6 -1.2
H -1.1 -1.6 1.0

Changing bonds at start, saddle and product (Å; atoms numbered as listed): C1–H6 1.08, 1.18, 2.29; C4–Cl5 1.80, 2.99, 3.72; Cl5–H6 2.81, 1.86, 1.29


C[C@H]1N(C)C[C@@]1(C)C[SiH3] → C=CC(C)(C[SiH3])CNC

26
reactant, positions in Å
C 0.4 1.9 0.5
C -0.3 0.9 -0.3
N 0.4 0.5 -1.6
C -0.0 1.3 -2.8
C -0.1 -0.9 -1.5
C -0.3 -0.7 0.0
C -1.6 -1.2 0.6
C 0.9 -1.1 0.8
Si 0.9 -1.0 2.7
H 1.4 1.6 0.8
H -0.1 2.1 1.4
H 0.5 2.8 -0.0
H -1.3 1.2 -0.5
H 0.3 2.3 -2.7
H -1.1 1.3 -2.9
H 0.5 0.9 -3.6
H -1.1 -1.0 -2.0
H 0.6 -1.6 -1.8
H -1.6 -2.3 0.7
H -2.5 -0.9 0.0
H -1.8 -0.8 1.6
H 1.1 -2.2 0.6
H 1.8 -0.7 0.4
H 0.4 0.3 3.1
H 2.3 -1.1 3.2
H 0.1 -2.0 3.3

26
transition state, 61.9 kcal/mol above the reactant
C -0.0 2.1 0.9
C -0.9 1.0 0.4
N 0.6 0.6 -1.8
C 0.7 0.7 -3.2
C -0.2 -0.5 -1.4
C -0.4 -0.4 0.1
C -1.6 -1.4 0.5
C 0.9 -0.8 0.8
Si 0.8 -0.8 2.7
H 1.0 1.8 1.0
H -0.3 2.5 1.8
H -0.0 2.9 0.1
H -1.9 1.2 0.2
H 1.5 1.4 -3.5
H -0.2 1.1 -3.6
H 0.9 -0.3 -3.7
H -1.2 -0.4 -1.9
H 0.2 -1.4 -1.7
H -1.3 -2.4 0.2
H -2.5 -1.2 -0.1
H -1.8 -1.4 1.5
H 1.1 -1.8 0.5
H 1.7 -0.2 0.5
H 0.3 0.5 3.3
H 2.2 -1.0 3.2
H -0.0 -1.9 3.2

26
product, -0.5 kcal/mol relative to the reactant
C -0.4 2.0 1.2
C -1.0 1.0 0.6
N 0.7 0.7 -1.7
C 0.8 0.7 -3.2
C -0.3 -0.3 -1.3
C -0.5 -0.3 0.2
C -1.5 -1.4 0.5
C 0.9 -0.7 0.9
Si 1.0 -0.9 2.7
H 0.7 1.9 1.5
H -0.9 2.9 1.5
H 0.4 1.6 -1.4
H -2.1 1.1 0.4
H 1.5 1.5 -3.5
H -0.1 0.9 -3.7
H 1.3 -0.2 -3.5
H -1.3 -0.1 -1.8
H 0.0 -1.3 -1.7
H -1.2 -2.4 0.2
H -2.5 -1.2 -0.1
H -1.8 -1.5 1.6
H 1.2 -1.7 0.4
H 1.6 0.0 0.5
H 1.1 0.4 3.4
H 2.2 -1.6 3.0
H -0.2 -1.6 3.3

Bond lengths, start to saddle to product (Å; atoms in order): C1–H12 1.09, 1.09, 2.77; C2–N3 1.47, 2.75, 2.95; N3–H12 2.79, 3.09, 1.01